Ring closure (ring of 4), calculated barrier and reaction energy (gas phase, electronic energies; closed-shell steps only; ±3 kJ/mol)

barrier, reaction energy in kJ/mol
- C=C(O)/N=C/C → CC1CC(O)=N1: 142, -8
- C=C=C(CN)C(=C)SC → C=C1CC(SC)=C1CN: 134, -44
- CC/C(C)=C(/C)N=O → CCC1(C)ON=C1C: 143, -28
- C=C(F)C(=C=O)C#CC → CC#CC1=C(F)CC1=O: 106, -4
- C/C(=C\N=O)CCl → CC1(CCl)C=NO1: 157, -11
- C#C/C(C=C)=C/N → C#CC1=CCC1N: 232, +56
- CC(=O)c1c[n+](C)[c-]n1C → CC1=C2C(O1)N(C)[C]N2C: 288, +275
- C=N/C=C(\CC)N=C → C=NC1(CC)C=NC1: 187, +38
- CC(=O)C1=CSCC1 → CC1=C2CCSC2O1: 211, +163
- C/C=C(\N)C(C)=C(Cl)Cl → CC1=C(N)C(C)C1(Cl)Cl: 147, -19
- O=C(O)N=C=C(F)C1=CCO1 → O=C(O)/N=C1/C(F)=C2OCC21: 125, +51
- C/C=C(C)/C(=C(\C)Cl)C(C)P → CC1=C([C@@H](C)P)[C@](C)(Cl)[C@H]1C: 148, 0